Lowest calculated barriers found (electronic energies, gas phase; products apart; closed-shell steps only)

# C1C[C@@H]2OCO[C@@H]2CN1
- [CH-]1C[NH2+]C[C@H]2OCO[C@@H]12: barrier 71.7 ± 0.6 kcal/mol, ΔE = 66.8 ± 0.6 kcal/mol
- OCOC1C=CCNC1: barrier 73.1 ± 0.6 kcal/mol, ΔE = 10.0 ± 0.6 kcal/mol
- OCOC1C=CNCC1: barrier 75.6 ± 0.6 kcal/mol, ΔE = 3.0 ± 0.7 kcal/mol
- O=COC1CCCNC1: barrier 84.4 ± 2.1 kcal/mol, ΔE = -17.6 ± 0.6 kcal/mol
- O=COC1CCNCC1: barrier 90.2 ± 2.1 kcal/mol, ΔE = -18.1 ± 0.6 kcal/mol
- C=[O+][C-]1CNCCC1O: barrier 97.6 ± 0.6 kcal/mol, ΔE = 62.8 ± 0.7 kcal/mol
- C1O[C@@H]2CNC[C@@H](C2)O1: barrier 101.1 ± 0.7 kcal/mol, ΔE = 3.4 ± 0.6 kcal/mol
- C=NC[C@H]1OCO[C@H]1C: barrier 111.2 ± 0.7 kcal/mol, ΔE = 15.4 ± 0.6 kcal/mol


# CO/C([O-])=C\CF
- [CH2-]OC(=O)CCF: barrier 44.4 ± 0.5 kcal/mol, ΔE = 34.0 ± 0.5 kcal/mol
- CC(CF)C(=O)[O-]: barrier 67.7 ± 0.5 kcal/mol, ΔE = -33.7 ± 0.5 kcal/mol
- CO/C(O)=[C-]\CF: barrier 73.2 ± 0.5 kcal/mol, ΔE = 54.2 ± 0.5 kcal/mol


# C=C=C(OCC)C(=S)C(=N)O
- C=CC(=C=S)OCC.N=C=O: barrier 40.7 ± 0.8 kcal/mol, ΔE = -2.9 ± 0.8 kcal/mol
- CC#CC(=S)C(=N)O.CC=O: barrier 54.0 ± 0.8 kcal/mol, ΔE = 3.6 ± 0.8 kcal/mol
- C=C=C(OCC)C(=S)C#N.O: barrier 68.0 ± 0.8 kcal/mol, ΔE = 10.4 ± 0.8 kcal/mol
- C=C=C(C=S)OCC.N=C=O: barrier 81.5 ± 0.8 kcal/mol, ΔE = 4.7 ± 0.8 kcal/mol


# CNCC(=C=O)N=S
- CNCC1=NSC1=O: barrier 3.2 ± 2.1 kcal/mol, ΔE = -15.6 ± 2.1 kcal/mol
- C=NC.O=C=C=NS: barrier 40.0 ± 2.1 kcal/mol, ΔE = 40.1 ± 2.1 kcal/mol
- CNC1SN=C1C=O: barrier 40.0 ± 2.1 kcal/mol, ΔE = -13.1 ± 2.1 kcal/mol


# N[C@@H]1COC[C@H]1CS
- N[C@@H]1CSC[C@@H]1CO: barrier 60.8 ± 0.6 kcal/mol, ΔE = -9.8 ± 0.6 kcal/mol
- N.SCC1=CCOC1: barrier 69.3 ± 0.6 kcal/mol, ΔE = 13.5 ± 0.6 kcal/mol
- N.SCC1C=COC1: barrier 73.1 ± 0.6 kcal/mol, ΔE = 11.0 ± 0.6 kcal/mol
- C=S.NC1CCOC1: barrier 82.0 ± 0.6 kcal/mol, ΔE = 27.6 ± 0.6 kcal/mol
- C=C(N)C(CO)CS: barrier 88.6 ± 0.6 kcal/mol, ΔE = 3.6 ± 0.6 kcal/mol
- N=CCOCCCS: barrier 96.0 ± 0.6 kcal/mol, ΔE = 12.8 ± 0.6 kcal/mol
- COCC(C=N)CS: barrier 99.5 ± 0.6 kcal/mol, ΔE = 13.5 ± 0.6 kcal/mol
- N[C@H]1C[C@H](CS)CO1: barrier 110.2 ± 0.6 kcal/mol, ΔE = -6.1 ± 0.6 kcal/mol


# C/C(Cl)=C1\NCOC1=O
- C=N/C(C(=O)O)=C(\C)Cl: barrier 44.1 ± 0.6 kcal/mol, ΔE = 6.2 ± 0.6 kcal/mol
- C=C(Cl)C1=NCOC1=O.[H][H]: barrier 62.6 ± 0.6 kcal/mol, ΔE = 24.9 ± 0.6 kcal/mol
- C/C(Cl)=C(/C=O)NC=O: barrier 76.5 ± 0.6 kcal/mol, ΔE = 6.5 ± 0.6 kcal/mol
- CC(Cl)C(=C=O)NC=O: barrier 77.7 ± 0.7 kcal/mol, ΔE = 7.0 ± 0.7 kcal/mol